Computed reactions, easiest found (electronic energies, gas phase; products apart, ions in contact; closed-shell steps only)

O=C[C@H](O)[C@@H](O)CS

| product | barrier (kcal/mol) | reaction energy (kcal/mol) | kind |
|---|---|---|---|
| O[C@@H]1[C@@H](O)CS[C@@H]1O | 40.5 ± 0.6 | -8.8 ± 0.6 |  |
| O/C=C\O.O=CCS | 43.6 ± 0.6 | +26.1 ± 0.6 |  |
| O[C@H]1[C@@H](O)O[C@H]1CS | 58.7 ± 0.6 | +11.2 ± 0.6 |  |
| O/C=C/O.O/C=C/S | 61.1 ± 0.6 | +38.5 ± 0.6 |  |
| O/C=C(/O)C(O)CS | 63.6 ± 0.6 | +8.2 ± 0.6 |  |
| O.O=CC(C=O)CS | 72.8 ± 0.6 | +9.2 ± 0.6 | loss of water |
| O.O=C/C=C(/O)CS | 81.0 ± 0.6 | +7.5 ± 0.6 | loss of water |


C/C=C/OC(C)(Cl)CC

| product | barrier (kcal/mol) | reaction energy (kcal/mol) | kind |
|---|---|---|---|
| C=C(CC)O/C=C/C.Cl | 37.5 ± 0.6 | +20.2 ± 0.6 | loss of hydrogen chloride |
| C/C=C(/C)O/C=C/C.Cl | 39.1 ± 0.6 | +20.2 ± 0.6 | loss of hydrogen chloride |
| C=C(Cl)CC.CCC=O | 51.9 ± 0.7 | +11.6 ± 0.6 |  |


C=C=C(C)OC

| product | barrier (kcal/mol) | reaction energy (kcal/mol) | kind |
|---|---|---|---|
| C=C[C-](C)[O+]=C | 44.2 ± 0.2 | +25.1 ± 2.0 | [1,4] hydrogen shift |
| C=O.CC#CC | 50.9 ± 0.3 | +9.0 ± 0.2 | loss of formaldehyde |
| CC#CCOC | 71.6 ± 0.3 | +3.4 ± 0.2 | [1,3] shift of a group |


C[C@H]1OC(Cl)O[C@@H]1C

| product | barrier (kcal/mol) | reaction energy (kcal/mol) | kind |
|---|---|---|---|
| C[C@@H](Cl)[C@@H](C)OC=O | 58.4 ± 0.6 | -9.3 ± 0.6 |  |
| C=C[C@@H](C)O[C@@H](O)Cl | 68.6 ± 0.6 | +15.5 ± 0.6 |  |
| C[C@H]1O[C@@H]2C[C@H]1O2.Cl | 76.3 ± 0.6 | +38.0 ± 0.6 | loss of hydrogen chloride |
| CC(=O)C(C)OCCl | 96.2 ± 2.1 | +6.8 ± 0.6 |  |


C=CN/C(Br)=N\C(C)=O

| product | barrier (kcal/mol) | reaction energy (kcal/mol) | kind |
|---|---|---|---|
| C=C/N=C(Br)/N=C(/C)O | 5.6 ± 0.6 | -1.7 ± 0.6 | [1,5] hydrogen shift |
| C=CO/C(C)=N\C(=N)Br | 47.8 ± 0.7 | +16.9 ± 0.6 | [1,5] shift of a group |
| CC1=N[C@]2(Br)C[C@@H](N2)O1 | 57.2 ± 0.7 | +9.5 ± 0.6 |  |


O=C1COC2=CC12F

| product | barrier (kcal/mol) | reaction energy (kcal/mol) | kind |
|---|---|---|---|
| O=C1C=C(F)C(=O)C1 | 40.8 ± 2.1 | -86.6 ± 0.6 |  |
| OC1=COC2=CC12F | 77.0 ± 0.6 | +7.6 ± 0.6 | [1,3] hydrogen shift |


C=NCN(CC)C(C)Cl

| product | barrier (kcal/mol) | reaction energy (kcal/mol) | kind |
|---|---|---|---|
| C/C=N/C(C)Cl.C=NC | 45.0 ± 0.6 | +13.9 ± 0.6 |  |
| C=NC.CC/N=C(/C)Cl | 57.0 ± 0.7 | +11.4 ± 0.6 |  |
| C=NC.CC/N=C(\C)Cl | 57.7 ± 0.7 | +16.6 ± 0.7 |  |
| C[C@H](Cl)N1CNC[C@H]1C | 69.2 ± 2.1 | -16.1 ± 0.6 |  |
| C=C[NH+](CC)CN=C.[Cl-] | 73.4 ± 0.6 | +27.6 ± 0.6 | loss of chloride |
| C=C.C=NCNC(C)Cl | 79.0 ± 0.6 | +22.1 ± 0.6 | loss of ethylene |


CN1CC[SiH](C)C1=S

| product | barrier (kcal/mol) | reaction energy (kcal/mol) | kind |
|---|---|---|---|
| C[N+]1=C[Si](C)([S-])CC1 | 75.0 ± 2.1 | -4.2 ± 0.6 |  |
| C=CN(C)C(=S)[SiH2]C | 81.2 ± 0.6 | +25.2 ± 0.6 |  |
| C[NH+]1CC[Si](C)=C1[S-] | 82.3 ± 0.6 | +51.6 ± 0.6 | hydrogen shift |
| C/N=C/C[SiH](C)C=S | 83.2 ± 0.6 | +27.9 ± 0.6 |  |
| C=C[SiH](C)/C(S)=N/C | 85.5 ± 2.1 | +25.5 ± 0.6 |  |